Computed activation energies (electronic energies, gas phase; relative to separate molecules; closed-shell steps only; machine-learned potential)

[CH3:1][F:2].[PH3:3] → [CH3:1][PH2:3].[FH:2] (exchange): broken C1-F2, P3-H4; formed C1-P3, F2-H4; barrier 75.9 ± 0.2 kcal/mol

[CH3:1][F:2].[PH3:3] → [CH4:1].[F:2][PH2:3] (exchange): broken C1-F2, P3-H4; formed C1-H4, F2-P3; barrier 85.8 ± 0.2 kcal/mol

F[CH3:1].[PH3:2] → F[CH2:1][PH2:2].[H:3][H:4] (exchange): broken C1-H3, P2-H4; formed C1-P2, H3-H4; barrier 90.5 ± 2.0 kcal/mol

* * *

FCC[C:1]#[N:2].[PH3:3] → FCC[C:1](=[NH:2])[PH2:3] (addition): broken P3-H4; formed C1-P3, N2-H4; barrier 53.6 ± 0.4 kcal/mol